Calculated reaction path (gas phase, electronic energies; ±3 kJ/mol)

CCCCN(C)C(Br)SO → CCCCN(C)C(=S)Br.O (loss of water)

Start (Å)
C -2.755 0.946 1.194
C -1.300 0.583 0.938
C -0.779 1.155 -0.373
C 0.686 0.831 -0.626
N 0.929 -0.606 -0.722
C 0.550 -1.171 -2.006
C 2.122 -1.093 -0.220
Br 3.822 -0.279 -1.073
S 2.493 -0.727 1.490
O 1.239 -1.513 2.239
H -2.883 2.028 1.235
H -3.394 0.567 0.396
H -3.112 0.529 2.134
H -0.680 0.959 1.759
H -1.189 -0.504 0.916
H -0.884 2.243 -0.366
H -1.398 0.795 -1.197
H 1.039 1.318 -1.542
H 1.289 1.213 0.197
H -0.497 -0.952 -2.204
H 1.160 -0.761 -2.818
H 0.674 -2.252 -1.980
H 2.241 -2.146 -0.449
H 0.471 -0.933 2.208

Saddle point (Å), 267 kJ/mol above the start
C -2.862 1.473 0.905
C -1.408 1.030 0.835
C -0.756 1.384 -0.493
C 0.693 0.931 -0.579
N 0.824 -0.528 -0.509
C 0.493 -1.181 -1.767
C 2.010 -1.001 0.061
Br 3.658 -0.655 -1.033
S 2.256 -0.970 1.736
O 2.107 -2.908 1.603
H -2.950 2.551 0.770
H -3.452 0.993 0.124
H -3.310 1.219 1.864
H -0.840 1.495 1.644
H -1.336 -0.048 0.990
H -0.780 2.467 -0.640
H -1.337 0.954 -1.315
H 1.165 1.304 -1.497
H 1.247 1.349 0.262
H -0.513 -0.898 -2.066
H 1.193 -0.903 -2.563
H 0.527 -2.260 -1.636
H 1.992 -2.421 0.503
H 1.226 -3.147 1.930

Product (Å), -55 kJ/mol from the start
C -2.891 0.102 0.780
C -1.389 0.327 0.708
C -1.026 1.351 -0.359
C 0.471 1.587 -0.502
N 1.182 0.388 -0.961
C 1.002 0.048 -2.371
C 1.953 -0.302 -0.123
Br 2.824 -1.806 -0.948
S 2.231 -0.011 1.470
O 1.988 -3.381 2.222
H -3.415 1.031 1.007
H -3.276 -0.269 -0.170
H -3.148 -0.624 1.550
H -1.010 0.665 1.674
H -0.883 -0.618 0.498
H -1.486 2.313 -0.118
H -1.448 1.042 -1.320
H 0.666 2.370 -1.237
H 0.907 1.883 0.447
H 0.273 0.736 -2.784
H 1.940 0.147 -2.914
H 0.637 -0.969 -2.483
H 2.215 -2.469 2.006
H 1.524 -3.312 3.056

Bond lengths, start to saddle to product (Å; atoms in order): C7–H23 1.08, 1.49, 3.05; S9–O10 1.66, 1.95, 3.46; O10–H23 2.94, 1.21, 0.96